Computed reactions and their energies (gas phase, electronic energies; reactants and products apart; closed-shell steps only; machine-learned potential)

reaction, reaction energy (kcal/mol)
CCON(C)BCCl -> C=C.CN(O)BCCl | 22.2 ± 0.6
CCON(C)BCCl -> C=NBCCl.CCO | -8.0 ± 0.6
CCON(C)BCCl -> CCOB(CCl)NC | -75.4 ± 0.6
CB(C)C#N -> C.C=BC#N | 52.7 ± 0.3
CB(C)C#N -> CBCC#N | 15.6 ± 0.4
CB(C)C#N -> C=[B-](C)C#[NH+] | 43.8 ± 0.3
CB(C)C#N -> CB1N=C1C | 19.9 ± 0.3
C[C@@](O)(F)[C@H]1CS1 -> CC(=O)C1CS1.F | 11.9 ± 0.5
C[C@@](O)(F)[C@H]1CS1 -> CC(O)(F)/C=C\S | 7.5 ± 0.5
C=C=NPC(=C=C)/C=C(\C)N -> C=C(CC#N)C(=P)/C=C(\C)N | -32.5 ± 0.8
C=C=NPC(=C=C)/C=C(\C)N -> C=C1N=[PH]=C(/C=C(\C)N)C1=C | -5.9 ± 2.1
C=C=NPC(=C=C)/C=C(\C)N -> C=C=NPC(=C=C)CC(C)=N | -0.9 ± 0.8
C=C=NPC(=C=C)/C=C(\C)N -> C=C=NPC1=C(C)C1C(C)=N | 11.2 ± 0.8
C/C(O)=C1/C(N)OCC1(C)C -> C/C(O)=C(/C=N)C(C)(C)CO | 10.3 ± 0.8
C/C(O)=C1/C(N)OCC1(C)C -> C/C(O)=C(/CN)C(C)(C)C=O | 14.5 ± 0.8
C/C(O)=C1/C(N)OCC1(C)C -> C[C@@H](O)[C@@]12N[C@@H]1OCC2(C)C | 21.6 ± 0.8
C/C(O)=C1/C(N)OCC1(C)C -> C/C(O)=C(/C(N)=O)C(C)(C)C | -9.9 ± 0.8
C[C@@H](O)[C@](C)(S)CF -> CC(=S)CF.CCO | 24.6 ± 0.6
C[C@@H](O)[C@](C)(S)CF -> CC(=S)C(C)O.CF | 20.3 ± 0.6
CC(N)C/C(N)=C(/O)Br -> Br.CC(N)CC(N)=C=O | 22.0 ± 0.6
CC(N)C/C(N)=C(/O)Br -> C=C(N)C(O)Br.CC=N | 17.0 ± 0.6
CC(N)C/C(N)=C(/O)Br -> C[C@@H]1C[C@@](N)([C@@H](O)Br)N1 | 4.7 ± 0.6
CC(N)C/C(N)=C(/O)Br -> C/C=C/C(N)=C(/O)Br.N | 12.8 ± 0.6
N=C=NC([SiH3])CO -> C=CN=C=N.O[SiH3] | -12.1 ± 0.5
N=C=NC([SiH3])CO -> N#CN.O/C=C/[SiH3] | 5.6 ± 0.5
N=C=NC([SiH3])CO -> NC1=NC([SiH3])CO1 | -19.8 ± 0.5
N=C=NC([SiH3])CO -> N#CN.OCC=[SiH2] | 31.6 ± 0.5
N=C=NC([SiH3])CO -> N=C1NC([SiH3])CO1 | -16.8 ± 0.5
N=C=NC([SiH3])CO -> C=O.N=C/N=C/[SiH3] | 27.7 ± 0.5
N=C=NC([SiH3])CO -> C=O.N=C=NC[SiH3] | 20.9 ± 0.5
B/C=C(\Br)NO.CCB(S)CN -> CCB(S)C[NH2+][BH2-]CC1(Br)NO1 | -27.1 ± 0.8
C[C@@H]1C[C@H]2O[C@@H](Cl)N12 -> CC1CC=N1.O=CCl | -2.5 ± 0.6
C[C@@H]1C[C@H]2O[C@@H](Cl)N12 -> CC(CC=O)/N=C\Cl | -29.9 ± 0.6
O=CCC1CC(=O)N1 -> C=CCC=O.N=C=O | 13.2 ± 0.6
O=CCC1CC(=O)N1 -> C=CO.O=C1CC=N1 | 45.3 ± 0.6
O=CCC1CC(=O)N1 -> C=C=O.N=CCC=O | 36.3 ± 0.6
O=CCC1CC(=O)N1 -> O=CCC1CC(O)=N1 | 16.8 ± 0.6
O=CCC1CC(=O)N1 -> O=C1C[C@@H]2C[C@@H](O)N12 | 23.3 ± 0.6
O=CCC1CC(=O)N1 -> O=C1CC(/C=C/O)N1 | 8.6 ± 0.6
O=CCC1CC(=O)N1 -> C=CO.O=C1C=CN1 | 50.9 ± 0.6
O=CCC1CC(=O)N1 -> CC(CC=O)N=C=O | -7.3 ± 0.6
C=CC1=CC(C)C1 -> C=CC(=C)/C=C/C | -6.0 ± 0.3
C=CC1=CC(C)C1 -> C[C@@H]1CC2=CC[C@@H]21 | 32.3 ± 0.3
C=CC1=CC(C)C1 -> C/C=C1/[C@@H]2[C@H](C)[C@H]12 | 25.5 ± 0.3
C=CC1=CC(C)C1 -> C/C=C1\C=C(C)C1 | -0.7 ± 0.3
C=CC1=CC(C)C1 -> C/C=C1/C[C@@H]2C[C@H]12 | 9.3 ± 0.3